Lowest calculated barriers found (gas phase, electronic energies; reactants and products apart)

**O=NC1NN1**
1. N=[NH+]/C=N\[O-]; activation energy 146 ± 9 kJ/mol; energy change -26 ± 2 kJ/mol
2. [O-]NC1N=[NH+]1; activation energy 178 ± 2 kJ/mol; energy change 105 ± 9 kJ/mol
3. ON=C1NN1; activation energy 292 ± 1 kJ/mol; energy change -19 ± 1 kJ/mol

**COCC#CN.S=C1C2C(=S)N12**
1. COCC#CN[C@@]1(S)[C@H]2C(=S)N21; activation energy 90 ± 4 kJ/mol; energy change -64 ± 4 kJ/mol
2. COCC(=C=N)S[C@@H]1[C@H]2C(=S)N12; activation energy 94 ± 4 kJ/mol; energy change -132 ± 4 kJ/mol

**NCNC1(CCCl)CC1=S**
1. C=C1SC1(CCCl)NCN; activation energy 82 ± 3 kJ/mol; energy change -70 ± 3 kJ/mol
2. C=N.N=C(CC=S)CCCl; activation energy 230 ± 3 kJ/mol; energy change -10 ± 3 kJ/mol
3. C=N.NC1(CCCl)CC1=S; activation energy 284 ± 3 kJ/mol; energy change 75 ± 3 kJ/mol

**CC(C)=NC#CC1=CN1**
1. CC1=NC#CC(=N)CC1; activation energy 166 ± 3 kJ/mol; energy change -200 ± 3 kJ/mol
2. CC(C)=NC=C=C1C=N1; activation energy 254 ± 3 kJ/mol; energy change -74 ± 3 kJ/mol
3. CC(C)=NC#CC1=NC1; activation energy 307 ± 9 kJ/mol; energy change -135 ± 3 kJ/mol
4. CC(C)=NC#CC1C=N1; activation energy 336 ± 9 kJ/mol; energy change -118 ± 3 kJ/mol

**COC1=C(C)COCC1C**
1. C=C(C)/C(=C/C)OC.C=O; activation energy 224 ± 2 kJ/mol; energy change 121 ± 2 kJ/mol
2. C=C(C)/C(OC)=C(/C)CO; activation energy 324 ± 2 kJ/mol; energy change 49 ± 2 kJ/mol
3. CO[C@@H]1[C@H](C)[C@@H]2OC[C@]12C; activation energy 370 ± 9 kJ/mol; energy change 108 ± 2 kJ/mol

**NCON=C=C(F)CF**
1. N#CC(F)CF.NC=O; activation energy 94 ± 3 kJ/mol; energy change -280 ± 3 kJ/mol
2. N#CC(F)(CF)OCN; activation energy 128 ± 9 kJ/mol; energy change -267 ± 3 kJ/mol
3. C=N.O=N/C=C(/F)CF; activation energy 201 ± 3 kJ/mol; energy change 57 ± 3 kJ/mol
4. C=N.O=N/C=C(\F)CF; activation energy 202 ± 3 kJ/mol; energy change 64 ± 3 kJ/mol
5. C=C(F)/C(F)=N\OCN; activation energy 265 ± 3 kJ/mol; energy change -95 ± 3 kJ/mol